Lowest calculated barriers found (electronic energies, gas phase; reactants and products apart)

**O=C1C=CC(=O)O1.O=COO**

| product | barrier (eV) | reaction energy (eV) | kind |
|---|---|---|---|
| O=C1OC(=O)[C@@H]2O[C@H]12.O=CO | 1.10 ± 0.02 | -1.69 ± 0.02 |  |
| O=C[C@@H]1C(=O)OC(=O)[C@@H]1OO | 2.52 ± 0.02 | 0.06 ± 0.02 |  |

---

**O=C1C=C(F)C(=O)O1.Oc1ccccc1**

| product | barrier (eV) | reaction energy (eV) | kind |
|---|---|---|---|
| O=C1OC(=O)[C@@]2(F)[C@H]3C=C[C@](O)(C=C3)[C@@H]12 | 1.06 ± 0.05 | -0.12 ± 0.05 | [4+2] cycloaddition |
| O=C1C[C@@](F)([C@@H]2C=CC=CC2=O)C(=O)O1 | 1.31 ± 0.05 | -0.29 ± 0.05 | addition |
| O=C1OC(=O)[C@@H](F)[C@@H]1[C@@H]1C=CC=CC1=O | 1.69 ± 0.05 | -0.22 ± 0.05 | addition |
| O=C1O[C@@]2(C=C1F)O[C@]1(O)C=C[C@H]2C=C1 | 1.73 ± 0.05 | 1.13 ± 0.05 | [4+2] cycloaddition |
| O=C1CC(F)(c2ccccc2O)C(=O)O1 | 3.16 ± 0.10 | -1.18 ± 0.05 | addition |

---

**CC1=CC(=O)OC1=O.Oc1ccccc1**

| product | barrier (eV) | reaction energy (eV) | kind |
|---|---|---|---|
| CC1=CC(=O)O[C@@]1(O)[C@H]1C=CC=CC1=O | 1.30 ± 0.03 | 0.44 ± 0.03 | addition |
| C[C@@]1([C@H]2C=CC=CC2=O)CC(=O)OC1=O | 1.47 ± 0.03 | -0.07 ± 0.03 | addition |
| C=C1C(=O)OC(=O)[C@@H]1[C@@H]1C=CC(O)=CC1 | 2.24 ± 0.03 | 0.68 ± 0.03 | addition |

---

**COCC1=CC(=O)OC1=O.Oc1ccccc1**

| product | barrier (eV) | reaction energy (eV) | kind |
|---|---|---|---|
| COC[C@@]12C(=O)OC(=O)[C@@H]1[C@@H]1C=C[C@H]2C(O)=C1 | 1.25 ± 0.03 | 0.05 ± 0.03 | [4+2] cycloaddition |
| COC[C@@]1([C@@H]2C=CC=CC2=O)CC(=O)OC1=O | 1.40 ± 0.03 | -0.21 ± 0.03 | addition |
| COC[C@@H]1C(=O)OC(=O)[C@H]1[C@H]1C=CC=CC1=O | 1.45 ± 0.03 | -0.23 ± 0.03 | addition |